Loss of hydrogen sulfide, calculated (electronic energies, gas phase; products apart; closed-shell steps only)

barrier, reaction energy in eV
- C[C@](S)(CO)[C@@](N)(O)S → CC(S)(CO)C(N)=O.S: 1.26 ± 0.03, -0.36 ± 0.03
- N=C=CC(N)S → N=C=CC=N.S: 1.58 ± 0.02, 0.53 ± 0.02
- C[C@](S)(CO)[C@@](N)(O)S → CC(S)(CO)C(=N)O.S: 1.75 ± 0.03, 0.26 ± 0.03
- CCN(S)C(Br)=C=N → CC/N=C(\Br)C#N.S: 1.76 ± 0.09, -1.02 ± 0.02
- N=C=CC(N)S → N=C=C=CN.S: 1.83 ± 0.02, 1.08 ± 0.02
- C=C=C([C@H](C)N)[C@](C)(O)S → C=C=C(C(C)=O)C(C)N.S: 1.91 ± 0.03, 0.27 ± 0.03
- SC1N=CCS1 → S.c1cscn1: 1.93 ± 0.02, -0.07 ± 0.02
- CO/C(C)=C\SS → C=C(C=S)OC.S: 2.36 ± 0.02, 0.91 ± 0.02
- CC[C@]1(S)CC[C@H](C)[C@@H]1C → CCC1=CC[C@H](C)[C@@H]1C.S: 2.79 ± 0.03, 0.73 ± 0.03
- C[C@H](C=O)[C@H](F)S → C/C(C=O)=C\F.S: 2.98 ± 0.02, 0.64 ± 0.02
- CC[C@H](CS)[C@@H](C)O → C=C(CC)C(C)O.S: 3.25 ± 0.02, 0.85 ± 0.02
- C[Si]1(S)CCC1 → C=[Si]1CCC1.S: 3.43 ± 0.02, 3.07 ± 0.02